Loss of ethane: 5 computed examples (electronic energies, gas phase; products apart; closed-shell steps only; from a machine-learned potential)

barrier, reaction energy in kcal/mol
- C=C=C(Cl)CCC(C)(N)CC → C=C=C(Cl)CCC(C)=N.CC: 100 ± 1, 14 ± 1
- CCC12C[NH+]1[BH-]2C → CBC1=NC1.CC: 86 ± 1, 33 ± 1
- CCCSN → C=S=N.CC: 87 ± 2, 42 ± 1
- CCC(=S)CNCNC → CC.CN1CNCC1=S: 95 ± 1, -13 ± 1
- CC[SiH](CC)CC → C/C=[SiH]\CC.CC: 99 ± 1, 49 ± 1